Calculated barriers (gas phase, electronic energies; ±0.6 kcal/mol)

reactant: C[C@:1]1([NH2:2])[C@@H](O)C(=[NH:4])[CH2:3]1
product: C[C:1](C(O)C(=[CH2:3])[NH2:4])=[NH:2]
bonds: broken C1–C3, N2–H5; formed N4–H5
barrier: 42 kcal/mol

reactant: N[C@:2]1([CH3:1])CC(=[NH:3])[C@@H:4]1O
product: N[C:2](C/C([NH2:3])=[CH:4]\O)=[CH2:1]
bonds: broken C1–H5, C2–C4; formed N3–H5
barrier: 44 kcal/mol

* * *

reactant: C#C[CH:1](/C=[N:2]/C)[CH2:3][OH:4]
product: C#C/[CH:1]=C/[NH:2]C.[CH2:3]=[O:4]
bonds: broken C1–C3, O4–H5; formed N2–H5
barrier: 33 kcal/mol

reactant: C/N=C/[CH:2](C#[CH:1])[CH2:3][OH:4]
product: C/N=C/[CH:2]=C=[CH2:1].[CH2:3]=[O:4]
bonds: broken C2–C3, O4–H5; formed C1–H5
barrier: 46 kcal/mol

reactant: C#C[CH:1](/C=[N:2]/C)CO
product: C#C/[C:1](=C/[NH:2]C)CO
bonds: broken C1–H3; formed N2–H3
barrier: 64 kcal/mol

reactant: C/N=C/C(C[OH:3])[C:2]#[CH:1]
product: C/N=C/C1C[O:3][C:2]1=[CH2:1]
bonds: broken O3–H4; formed C1–H4, C2–O3
barrier: 82 kcal/mol